Easiest reactions found, calculated (gas phase, no zero-point energy; products apart; closed-shell steps only)

reactant: NC(=O)CC(=O)Cc1ccc(N)cc1
product: N=C1CC(=O)C[C@@H]2C=CC(N)=C[C@H]2O1
reaction energy: +1.91 ± 0.04 eV
barrier: 3.11 ± 0.04 eV

reactant: NC(=O)CC(=O)Cc1ccc(N)cc1
product: NC(=O)[C@@H]1C(=O)CC2=CCC(N)=C[C@@H]21
reaction energy: +0.86 ± 0.04 eV
barrier: 3.32 ± 0.04 eV

reactant: NC(=O)CC(=O)Cc1ccc(N)cc1
product: N=C1C=CC(CC(=O)CC(N)=O)=CC1
reaction energy: +1.24 ± 0.04 eV
barrier: 3.57 ± 0.04 eV

reactant: NC(=O)CC(=O)Cc1ccc(N)cc1
product: CC(=O)Cc1ccc(N)cc1.N=C=O
reaction energy: +0.73 ± 0.04 eV
barrier: 3.74 ± 0.04 eV

reactant: O=C(CS)CCc1ccccc1
product: O=C1CC[C@@H]2C=CC=C[C@H]2SC1
reaction energy: +0.88 ± 0.04 eV
barrier: 2.83 ± 0.04 eV

reactant: O=C(CS)CCc1ccccc1
product: O/C(=C/Cc1ccccc1)CS
reaction energy: +0.53 ± 0.04 eV
barrier: 3.15 ± 0.04 eV

reactant: O=C(CS)CCc1ccccc1
product: CCc1ccccc1.O=C=CS
reaction energy: +1.29 ± 0.04 eV
barrier: 3.88 ± 0.04 eV

reactant: O=C(CB(O)O)Cc1cccs1
product: C=C1CC=CS1.O=C=CB(O)O
reaction energy: +1.77 ± 0.04 eV
barrier: 2.75 ± 0.04 eV

reactant: O=C(CB(O)O)Cc1cccs1
product: O=C1CB(O)O[C@@H]2C=CS[C@H]2C1
reaction energy: +0.68 ± 0.04 eV
barrier: 3.13 ± 0.04 eV

reactant: O=C(CB(O)O)Cc1cccs1
product: O=C(C=C=C/C=C\S)CB(O)O
reaction energy: +1.97 ± 0.04 eV
barrier: 4.01 ± 0.04 eV

reactant: O=C(CB(O)O)Cc1cccs1
product: O=C(/C=C1\C=CCS1)CB(O)O
reaction energy: +0.39 ± 0.04 eV
barrier: 4.10 ± 0.04 eV

reactant: O=C(CB(O)O)Cc1cccs1
product: C=C=CC(=S)CC(=O)CB(O)O
reaction energy: +2.00 ± 0.04 eV
barrier: 4.59 ± 0.04 eV

reactant: [N-]=[N+]=NCC(=O)CF
product: N#N.N=CC(=O)CF
reaction energy: -2.20 ± 0.02 eV
barrier: 1.84 ± 0.09 eV

reactant: [N-]=[N+]=NCC(=O)CF
product: C=NC(=O)CF.N#N
reaction energy: -2.21 ± 0.02 eV
barrier: 1.95 ± 0.09 eV

reactant: [N-]=[N+]=NCC(=O)CF
product: FCC12CN1N=NO2
reaction energy: +1.74 ± 0.02 eV
barrier: 2.07 ± 0.02 eV

reactant: [N-]=[N+]=NCC(=O)CF
product: N#[N+]/N=C\C([O-])CF
reaction energy: +1.50 ± 0.03 eV
barrier: 2.39 ± 0.03 eV

reactant: [N-]=[N+]=NCC(=O)CF
product: N=N/N=C\C(=O)CF
reaction energy: +0.75 ± 0.02 eV
barrier: 2.76 ± 0.02 eV

reactant: [N-]=[N+]=NCC(=O)CF
product: C=N/N=N\C(=O)CF
reaction energy: +0.71 ± 0.02 eV
barrier: 2.80 ± 0.03 eV